Calculated barriers (gas phase, no zero-point energy; relative to separate molecules; closed-shell steps only)

{
  "reactant": "CC(F)(Cl)NO.N=C1[C]OC(F)=N1",
  "reactions_kj_mol": [
    {
      "product": "C[C@@](F)(Cl)NO[C@H]1OC(F)=NC1=N",
      "barrier": 5,
      "error": 4,
      "type": "addition"
    },
    {
      "product": "C[C@@](F)(Cl)N(O)[C@]1(F)NC(=N)[C]O1",
      "barrier": 130,
      "error": 4,
      "type": "addition"
    }
  ]
}

{
  "reactant": "CNC[BH2-]N=C=[N+]1CO1",
  "reactions_kj_mol": [
    {
      "product": "CNC[BH2-][N+]1(C#N)CO1",
      "barrier": 159,
      "error": 3,
      "type": "[1,3] shift of a group"
    },
    {
      "product": "BCN(C)CN(O)C#N",
      "barrier": 228,
      "error": 3
    }
  ]
}

{
  "reactant": "PC(S)(Br)B1CON1",
  "reactions_kj_mol": [
    {
      "product": "Br.P=C(S)B1CON1",
      "barrier": 138,
      "error": 2,
      "type": "loss of hydrogen bromide"
    },
    {
      "product": "C=O.N=BC(P)(S)Br",
      "barrier": 175,
      "error": 9,
      "type": "retro-[2+2] cycloaddition"
    },
    {
      "product": "PC1(S)OCB1NBr",
      "barrier": 230,
      "error": 3
    },
    {
      "product": "P=C(Br)B1CON1.S",
      "barrier": 264,
      "error": 2,
      "type": "loss of hydrogen sulfide"
    }
  ]
}

{
  "reactant": "CC1=C=C(N)OCO1",
  "reactions_kj_mol": [
    {
      "product": "C=O.CC#CC(N)=O",
      "barrier": 70,
      "error": 2,
      "type": "retro-[4+2] cycloaddition"
    },
    {
      "product": "CC1=CC(=N)OCO1",
      "barrier": 109,
      "error": 2,
      "type": "[1,3] hydrogen shift"
    },
    {
      "product": "C=O.CC(=O)C#CN",
      "barrier": 124,
      "error": 2,
      "type": "retro-[4+2] cycloaddition"
    }
  ]
}

{
  "reactant": "C=C=C=C1[C@H](C)O[C@@H]1C",
  "reactions_kj_mol": [
    {
      "product": "C=CC#CC(C)OC=C",
      "barrier": 213,
      "error": 2
    },
    {
      "product": "C=C=C=C(C=C)C(C)O",
      "barrier": 266,
      "error": 2
    },
    {
      "product": "C=C=C=C=CC.CC=O",
      "barrier": 286,
      "error": 2,
      "type": "retro-[2+2] cycloaddition"
    },
    {
      "product": "CC#C[C@@]12C[C@@H]1O[C@@H]2C",
      "barrier": 331,
      "error": 2
    }
  ]
}

{
  "reactant": "O=c1ccoc(CCl)c1",
  "reactions_kj_mol": [
    {
      "product": "C#C.O=C=CC(=O)CCl",
      "barrier": 333,
      "error": 3,
      "type": "retro-[4+2] cycloaddition"
    },
    {
      "product": "C#CCCl.O=C=CC=O",
      "barrier": 339,
      "error": 3,
      "type": "retro-[4+2] cycloaddition"
    },
    {
      "product": "O=C1[C@@H]2CO/C(=C/Cl)[C@H]12",
      "barrier": 380,
      "error": 3
    },
    {
      "product": "C=CO/C(C=C=O)=C\\Cl",
      "barrier": 413,
      "error": 3
    },
    {
      "product": "OC1=C/C(=C\\Cl)OC=C1",
      "barrier": 438,
      "error": 3,
      "type": "[1,5] hydrogen shift"
    }
  ]
}

{
  "reactant": "CC(=O)C1(C(C)N)CC1",
  "reactions_kj_mol": [
    {
      "product": "CC(O)=C1CC1.CC=N",
      "barrier": 228,
      "error": 3
    },
    {
      "product": "CC/C(C(C)=O)=C(\\C)N",
      "barrier": 284,
      "error": 9
    },
    {
      "product": "C=C(O)C1(C(C)N)CC1",
      "barrier": 286,
      "error": 3,
      "type": "[1,3] hydrogen shift"
    },
    {
      "product": "C=C/C(=C(/C)O)C(C)N",
      "barrier": 296,
      "error": 3
    },
    {
      "product": "C=CC1(C(C)=O)CC1.N",
      "barrier": 306,
      "error": 3,
      "type": "loss of ammonia"
    },
    {
      "product": "C.CC(=O)C1(C=N)CC1",
      "barrier": 368,
      "error": 9,
      "type": "loss of methane"
    },
    {
      "product": "CC(=O)C1CC1.CC=N",
      "barrier": 424,
      "error": 3
    }
  ]
}

{
  "reactant": "C=C(O)N=C=N.C=C1C=CN=N1",
  "reactions_kj_mol": [
    {
      "product": "N#C/N=C(\\O)CCc1cc[nH]n1",
      "barrier": 16,
      "error": 4,
      "type": "addition"
    },
    {
      "product": "N=C1CC2(C=CN=N2)CC(O)=N1",
      "barrier": 116,
      "error": 4,
      "type": "[4+2] cycloaddition"
    }
  ]
}

{
  "reactant": "N=C=C1CCSC1",
  "reactions_kj_mol": [
    {
      "product": "C=C(C#N)CCS",
      "barrier": 194,
      "error": 2
    },
    {
      "product": "C=C1CCSC1=N",
      "barrier": 246,
      "error": 2,
      "type": "[1,3] shift of a group"
    },
    {
      "product": "C=C(C=N)CC=S",
      "barrier": 263,
      "error": 9
    },
    {
      "product": "C=C1CC1=N.C=S",
      "barrier": 366,
      "error": 2
    }
  ]
}

{
  "reactant": "CN(C)c1cc(=O)cco1",
  "reactions_kj_mol": [
    {
      "product": "CN(C)C1=CC(O)=C=CO1",
      "barrier": 256,
      "error": 3,
      "type": "[1,3] hydrogen shift"
    },
    {
      "product": "C#C.CN(C)C(=O)C=C=O",
      "barrier": 303,
      "error": 3,
      "type": "retro-[4+2] cycloaddition"
    },
    {
      "product": "C#CN(C)C.O=C=CC=O",
      "barrier": 303,
      "error": 3,
      "type": "retro-[4+2] cycloaddition"
    }
  ]
}

{
  "reactant": "CC1(C)S[C@@H](N)O[C@@H]1C=N",
  "reactions_kj_mol": [
    {
      "product": "CC(C)(SC=N)C(O)C=N",
      "barrier": 215,
      "error": 3
    },
    {
      "product": "CC1(C)SC1C=N.NC=O",
      "barrier": 246,
      "error": 9
    },
    {
      "product": "CC(C)(S)C(C=N)OC=N",
      "barrier": 249,
      "error": 3
    },
    {
      "product": "C=C(C)SC(N)O/C=C\\N",
      "barrier": 250,
      "error": 3
    },
    {
      "product": "CC1(C)SC(N)O/C1=C/N",
      "barrier": 295,
      "error": 3,
      "type": "[1,3] hydrogen shift"
    },
    {
      "product": "CC(C)(C=C=N)SC(N)O",
      "barrier": 353,
      "error": 3
    },
    {
      "product": "CC(C)=C(O)C=N.NC=S",
      "barrier": 353,
      "error": 3
    }
  ]
}

{
  "reactant": "Nc1cc[nH]c(=O)c1",
  "reactions_kj_mol": [
    {
      "product": "Nc1ccnc(O)c1",
      "barrier": 153,
      "error": 2,
      "type": "hydrogen shift"
    },
    {
      "product": "N=C1C=CNC(=O)C1",
      "barrier": 295,
      "error": 2,
      "type": "[1,3] hydrogen shift"
    },
    {
      "product": "NC1=CC=NC(=O)C1",
      "barrier": 299,
      "error": 2,
      "type": "[1,5] hydrogen shift"
    },
    {
      "product": "N=C1C=C([O-])[NH+]=CC1",
      "barrier": 349,
      "error": 2,
      "type": "[1,3] hydrogen shift"
    },
    {
      "product": "N=c1cc[nH]c(O)c1",
      "barrier": 485,
      "error": 3,
      "type": "[1,5] hydrogen shift"
    }
  ]
}